Loss of methane, calculated barrier and reaction energy (gas phase, no zero-point energy; products apart; closed-shell steps only; machine-learned potential)

barrier, reaction energy in kcal/mol
CCC(N[SiH2]N)OC | C.CCC(=O)N[SiH2]N | 97.7 ± 0.6 | -20.1 ± 0.6
CC1CCNC(C)(C)O1 | C.CC1=NCCC(C)O1 | 87.5 ± 0.6 | 6.7 ± 0.6
CO[C@@](C)(N)[C@H](C)CN | C.COC(=N)C(C)CN | 89.4 ± 0.6 | 4.5 ± 0.6
CC(=N)/C(Cl)=C\N | C.N#C/C(Cl)=C\N | 104.5 ± 0.5 | 12.0 ± 0.5
C/C=N\C(C)(CC)C(C)C | C.[C-]#[N+]C(C)(CC)C(C)C | 84.0 ± 0.7 | 8.9 ± 0.7
C/C(O)=C(\O)C(C)CCl | C.CC(CCl)C(O)=C=O | 94.0 ± 0.7 | 25.0 ± 0.6
CC(O)NCP | C.O=CNCP | 79.7 ± 0.4 | -3.3 ± 0.4
CO[C@@](C)(N)[C@H](C)CN | C.C[C@@]1(N)O[C@@]1(C)CN | 96.0 ± 0.6 | 14.3 ± 0.6
CC(F)C=C=N | C.N#C/C=C/F | 83.3 ± 0.4 | -1.0 ± 0.4
CC/C(N)=C(\O)C(=S)C=O | C.C=C(N)C(=O)C(=S)C=O | 86.0 ± 0.7 | 29.6 ± 0.7
C[SiH2]C(C)/C(S)=C(/N)S | C.C[SiH2]/C=C(/S)C(N)=S | 59.0 ± 0.6 | 4.3 ± 0.6
C=C1CC[C@@](C)(N)[C@@H]1[SiH3] | C.C=C1CCC(=N)C1[SiH3] | 85.5 ± 2.1 | 12.2 ± 0.6